Isomers, calculated energies in kJ/mol (gas phase, electronic energies; best shapes found; ±2 kJ/mol)

CCC1(Cl)CC[SiH2]O1 < OC1(Cl)CC[SiH2]CC1 < CC[SiH2]CCC(=O)Cl
0, 87, 108

C/N=C1\S[SiH2]CC1C < C/N=C1\S[C@H]([SiH3])[C@H]1C < C/N=C/C(C)C([SiH3])=S < CNC1=C(C)C([SiH3])S1 < CC1[C-]2SC1[SiH2][NH+]2C
0, 150, 194, 195, 323

CC1=C[C@H](C)[C@H](O)C1 < C[C@H]1C=CO[C@@H](C)C1 < CC1=CC(C)OCC1 < CC[C@H]1OC=C[C@@H]1C < C/C=C/C(C)CC=O < C/C=C/C(C)/C=C\O
0, 6, 18, 27, 41, 77

CC1=C(C)N=COC1 < C[C@@H]1N=C[C@@]1(C)C=O < CC1=N[C@H]2OC[C@@]12C
0, 79, 142